Lowest calculated barriers found (gas phase, no zero-point energy; products apart; ±0.4 kcal/mol)

product, barrier, reaction energy (kcal/mol)

CC1=COC1F
C/C(C=O)=C\F	23.3	-24.4  (ring opening)
C/C(C=O)=C/F	36.2	-22.4  (ring opening)
C#CC.O=CF	62.7	2.0  (retro-[2+2] cycloaddition)